Lowest calculated barriers found (gas phase, no zero-point energy; reactants and products apart; machine-learned potential)

product, reaction energy, barrier (kJ/mol)

**C1=CC2N=C2C1.CC1(Cl)C=CN1**
C[C@]1(Cl)N=C[C@H]1[C@@H]1CCC2=N[C@@H]21	-154 ± 4	115 ± 4  (addition)
C[C@]1(Cl)N=C[C@H]1[C@H]1CC2=N[C@@H]2C1	-141 ± 4	123 ± 4  (addition)
C[C@]1(Cl)C[C@@H]([C@@H]2C=CC3=N[C@H]32)N1	-124 ± 4	140 ± 4  (addition)
C[C@]1(Cl)N=C[C@H]1C1=[NH+][CH-]C=CC1	-234 ± 4	239 ± 4

**C=CNC(N)SC#CC**
C=C/N=C\N.CC=C=S	+11 ± 3	80 ± 3
C=CNC=N.CC=C=S	+1 ± 3	93 ± 3
CC#CSC=N.CC=N	+59 ± 3	214 ± 3
C=C/N=C/N.CC#CS	+47 ± 3	225 ± 3

**CCC(=O)/C(=C\CO)OC**
CCC1(O)OCC=C1OC	-17 ± 2	167 ± 2
CC/C(O)=C(/C=C/O)OC	+45 ± 2	168 ± 2  ([1,5] hydrogen shift)
CC/C(O)=C(\OC)C1CO1	+105 ± 2	192 ± 2
CC[C@H]1O[C@@]1(/C=C/O)OC	+80 ± 2	279 ± 2
C=C=C(OC)C(=O)CC.O	+110 ± 2	296 ± 2  (loss of water)
C=O.CCC(O)=C=CCO	+169 ± 2	331 ± 2  (loss of formaldehyde)
C=C(OC)C(=O)CC.C=O	+81 ± 2	378 ± 2  (loss of formaldehyde)